Lowest calculated barriers found (gas phase, no zero-point energy; products apart; machine-learned potential)

{
  "reactant": "C=COC(/C=C/C1CCC1)CF",
  "reactions_kj_mol": [
    {
      "product": "O=CCC(/C=C/CF)C1CCC1",
      "barrier": 117,
      "reaction_energy": -71,
      "error": 4,
      "type": "[3,3] sigmatropic shift"
    },
    {
      "product": "C=C.O=C(/C=C/C1CCC1)CF",
      "barrier": 282,
      "reaction_energy": 17,
      "error": 4,
      "type": "loss of ethylene"
    }
  ]
}

---

{
  "reactant": "C=C/C=C(\\C#N)CC",
  "reactions_kj_mol": [
    {
      "product": "CCC1(C#N)C=CC1",
      "barrier": 204,
      "reaction_energy": 57,
      "error": 2,
      "type": "ring closure (ring of 4)"
    },
    {
      "product": "C=CC/C(C#N)=C/C",
      "barrier": 338,
      "reaction_energy": 18,
      "error": 2,
      "type": "[1,3] hydrogen shift"
    },
    {
      "product": "C=CC/C(C#N)=C\\C",
      "barrier": 360,
      "reaction_energy": 24,
      "error": 2,
      "type": "[1,3] hydrogen shift"
    },
    {
      "product": "C=C=CC(C#N)CC",
      "barrier": 369,
      "reaction_energy": 79,
      "error": 2,
      "type": "[1,3] hydrogen shift"
    },
    {
      "product": "C/C=C/C(C#N)=C\\C",
      "barrier": 375,
      "reaction_energy": -3,
      "error": 2,
      "type": "[1,5] hydrogen shift"
    },
    {
      "product": "CCC#CCCC#N",
      "barrier": 488,
      "reaction_energy": 66,
      "error": 9
    }
  ]
}

---

{
  "reactant": "C=CCC(/C=C/C)OC=C",
  "reactions_kj_mol": [
    {
      "product": "C=CC/C=C\\C(C)CC=O",
      "barrier": 134,
      "reaction_energy": -57,
      "error": 2,
      "type": "[3,3] sigmatropic shift"
    },
    {
      "product": "C=CC/C=C/C(C)CC=O",
      "barrier": 140,
      "reaction_energy": -61,
      "error": 2,
      "type": "[3,3] sigmatropic shift"
    },
    {
      "product": "C=C/C=C/C=C/C.CC=O",
      "barrier": 194,
      "reaction_energy": -9,
      "error": 2,
      "type": "loss of acetaldehyde"
    },
    {
      "product": "C=CCC=C=CC.CC=O",
      "barrier": 252,
      "reaction_energy": 78,
      "error": 2,
      "type": "loss of acetaldehyde"
    }
  ]
}